Calculated barriers (gas phase, no zero-point energy; relative to separate molecules; ±4 kJ/mol)

reaction, barrier (kJ/mol)
BC(CC)CCl.C=c1ooc(=S)c1=C >> CCC(BCc1c(C)ooc1=S)CCl  76
BC(CC)CCl.C=c1ooc(=S)c1=C >> BC(CCl)CCCc1c(C)ooc1=S  223